Lowest calculated barriers found (gas phase, no zero-point energy)

# C/C=N\C1OC1=C(C)C

| product | reaction energy (kcal/mol) | barrier (kcal/mol) | kind |
|---|---|---|---|
| CC=[N+]=CC([O-])=C(C)C | 10.8 ± 2.1 | 14.6 ± 2.1 | ring opening |
| CC(C)=C1C=NC(C)O1 | -42.1 ± 0.6 | 15.9 ± 0.6 | [1,3] shift of a group |
| C=C/N=C\OC=C(C)C | -17.2 ± 0.6 | 47.1 ± 0.6 |  |